Isomers by computed energy, kcal/mol (gas phase, electronic energies; best shapes found; machine-learned potential, ±0.4 kcal/mol)

isomer,energy
N#CCCBr,0.0
[C-]#[N+]CCBr,22.7
N=C1CC1Br,41.4
BrCC1=NC1,41.8
BrC12CN1C2,53.0
C=C1CN1Br,64.6

---

isomer,energy
O=C1C/C(=N\Br)[SiH2]S1,0.0
OC1=C/C(=N\Br)[SiH2]S1,9.2
O=C=C/C(=N\Br)[SiH2]S,18.9
O=CC/C(=N\Br)[SiH]=S,21.9
O=C1CC(NBr)=[SiH]S1,30.1